Computed reactions, easiest found (electronic energies, gas phase; products apart; closed-shell steps only)

{
 "reactant": "CCCSC1=CCCS1",
 "reactions_ev": [
  {
   "product": "C=CC.S=C1CCCS1",
   "barrier": 1.93,
   "reaction_energy": 0.63,
   "error": 0.03,
   "type": "loss of propene"
  },
  {
   "product": "CCCSC(=S)C1CC1",
   "barrier": 2.82,
   "reaction_energy": 0.54,
   "error": 0.09,
   "type": "[1,3] shift of a group"
  },
  {
   "product": "C/C=C\\C(=S)SCCC",
   "barrier": 3.05,
   "reaction_energy": 0.35,
   "error": 0.03
  },
  {
   "product": "C=CCC(=S)SCCC",
   "barrier": 3.13,
   "reaction_energy": 0.45,
   "error": 0.03
  }
 ]
}


{
 "reactant": "C=C(O)/C(SC)=C(\\C)Cl",
 "reactions_ev": [
  {
   "product": "CSC1=C(O)CC1(C)Cl",
   "barrier": 1.55,
   "reaction_energy": 0.02,
   "error": 0.03,
   "type": "ring closure (ring of 4)"
  },
  {
   "product": "C=C(Cl)/C(SC)=C(\\C)O",
   "barrier": 1.84,
   "reaction_energy": -0.16,
   "error": 0.03,
   "type": "[1,5] hydrogen shift"
  },
  {
   "product": "CS/C(C(C)=O)=C(/C)Cl",
   "barrier": 2.63,
   "reaction_energy": -0.39,
   "error": 0.03,
   "type": "[1,3] hydrogen shift"
  },
  {
   "product": "C=C=C(SC)C(=C)Cl.O",
   "barrier": 3.11,
   "reaction_energy": 1.35,
   "error": 0.03,
   "type": "loss of water"
  },
  {
   "product": "C=C=C(SC)C(=C)O.Cl",
   "barrier": 3.16,
   "reaction_energy": 1.32,
   "error": 0.03,
   "type": "loss of hydrogen chloride"
  }
 ]
}


{
 "reactant": "C=CC(C)OC#CBr",
 "reactions_ev": [
  {
   "product": "C/C=C/CC(Br)=C=O",
   "barrier": 0.7,
   "reaction_energy": -1.8,
   "error": 0.02,
   "type": "[3,3] sigmatropic shift"
  },
  {
   "product": "C=CC=C.O=C=CBr",
   "barrier": 1.25,
   "reaction_energy": -0.74,
   "error": 0.02,
   "type": "loss of butadiene"
  },
  {
   "product": "C=C=CC.O=C=CBr",
   "barrier": 1.79,
   "reaction_energy": -0.18,
   "error": 0.03
  }
 ]
}


{
 "reactant": "C[C@@H](O)CC[C@H](Cl)[SiH2]Cl",
 "reactions_ev": [
  {
   "product": "CC(O)CCC[SiH](Cl)Cl",
   "barrier": 2.37,
   "reaction_energy": -1.68,
   "error": 0.03
  },
  {
   "product": "CC(O)C/C=C/[SiH2]Cl.Cl",
   "barrier": 2.62,
   "reaction_energy": 0.7,
   "error": 0.03,
   "type": "loss of hydrogen chloride"
  },
  {
   "product": "C=CCCC(Cl)[SiH2]Cl.O",
   "barrier": 3.1,
   "reaction_energy": 0.72,
   "error": 0.03,
   "type": "loss of water"
  },
  {
   "product": "C/C=C/CC(Cl)[SiH2]Cl.O",
   "barrier": 3.16,
   "reaction_energy": 0.6,
   "error": 0.03,
   "type": "loss of water"
  },
  {
   "product": "CC(O)CC/C=[SiH]\\Cl.Cl",
   "barrier": 3.33,
   "reaction_energy": 1.79,
   "error": 0.09,
   "type": "loss of hydrogen chloride"
  },
  {
   "product": "CC=O.CCC(Cl)[SiH2]Cl",
   "barrier": 3.94,
   "reaction_energy": 0.7,
   "error": 0.03,
   "type": "loss of acetaldehyde"
  }
 ]
}


{
 "reactant": "CC1=C(N)CCNC1",
 "reactions_ev": [
  {
   "product": "C=C/C(N)=C(/C)CN",
   "barrier": 2.85,
   "reaction_energy": 0.6,
   "error": 0.02
  },
  {
   "product": "C=NCC(C)C(=C)N",
   "barrier": 3.22,
   "reaction_energy": 0.7,
   "error": 0.03
  },
  {
   "product": "C=C(C)C(N)CC=N",
   "barrier": 3.27,
   "reaction_energy": 0.6,
   "error": 0.03
  },
  {
   "product": "C[C@@H]1CN2CC[C@@]12N",
   "barrier": 3.28,
   "reaction_energy": 1.33,
   "error": 0.02
  },
  {
   "product": "CC1CNCCC1=N",
   "barrier": 3.32,
   "reaction_energy": -0.13,
   "error": 0.03
  },
  {
   "product": "C=C(C)C(=N)CCN",
   "barrier": 3.44,
   "reaction_energy": 0.44,
   "error": 0.03
  },
  {
   "product": "C=NC/C(C)=C(\\C)N",
   "barrier": 4.69,
   "reaction_energy": 0.74,
   "error": 0.03
  },
  {
   "product": "CCNCC(C)=C=N",
   "barrier": 4.81,
   "reaction_energy": 1.16,
   "error": 0.03
  }
 ]
}


{
 "reactant": "CC1=CCN(C)C1(C)S",
 "reactions_ev": [
  {
   "product": "CC1=CC[NH+](C)C1(C)[S-]",
   "barrier": 1.04,
   "reaction_energy": 0.54,
   "error": 0.03,
   "type": "[1,3] hydrogen shift"
  },
  {
   "product": "CN1CC[C@@]2(C)S[C@@]12C",
   "barrier": 2.19,
   "reaction_energy": -0.45,
   "error": 0.03
  },
  {
   "product": "C.Cc1ccn(C)c1S",
   "barrier": 2.8,
   "reaction_energy": -0.11,
   "error": 0.03,
   "type": "loss of methane"
  },
  {
   "product": "C/C=C/CN(C)C(C)=S",
   "barrier": 3.16,
   "reaction_energy": -0.01,
   "error": 0.03
  }
 ]
}


{
 "reactant": "N=NC(=O)C=O",
 "reactions_ev": [
  {
   "product": "N#N.O=C=CO",
   "barrier": 0.83,
   "reaction_energy": -1.48,
   "error": 0.02,
   "type": "loss of nitrogen"
  },
  {
   "product": "NN=C=O.[C-]#[O+]",
   "barrier": 1.24,
   "reaction_energy": -0.77,
   "error": 0.02,
   "type": "loss of carbon monoxide"
  },
  {
   "product": "N=N[C]O.[C-]#[O+]",
   "barrier": 2.4,
   "reaction_energy": 1.17,
   "error": 0.02,
   "type": "loss of carbon monoxide"
  }
 ]
}


{
 "reactant": "C[SiH2][C@@H](P)S[C@H](N)CBr",
 "reactions_ev": [
  {
   "product": "C[SiH2]C(P)S.N=CCBr",
   "barrier": 2.12,
   "reaction_energy": 0.94,
   "error": 0.03
  }
 ]
}